Loss of acetone: 5 computed examples (gas phase, no zero-point energy; products apart; closed-shell steps only; from a machine-learned potential, ±0.6 kcal/mol)

barrier, reaction energy in kcal/mol
CC1(C)CNCO1>>C=NC.CC(C)=O  105.8  +19.9
C=C(C)OC(C)(Cl)OC>>C=C(Cl)OC.CC(C)=O  48.2  +9.3
C=C(C)OC(=N)N(C)C>>CC(C)=O.CN(C)C#N  38.7  +3.6
CC(C)(O)/N=C1\CN1>>CC(C)=O.N=C1CN1  46.2  +9.8
C=NC(CC)C(C)(C)O>>CC(C)=O.CC/C=N/C  48.6  +7.0